Calculated reactions, lowest barriers found (gas phase, no zero-point energy; reactants and products apart; closed-shell steps only)

product, barrier, reaction energy (kcal/mol)

C#CC12CN1C2.C=C1CC1S
C=C(CC1=CC1S)C12CN1C2	39 ± 1	-30 ± 1
C=C1CC1SC(=C)C12CN1C2	57 ± 2	-40 ± 1

CC#CC(O)(NO)SC
CC#CC(=O)NO.CS	31 ± 1	-1 ± 1
CC#CC(=O)SC.NO	36 ± 1	1 ± 1
C=S.CC=C=C(O)NO	41 ± 1	28 ± 1
CC#C/C(=N/O)SC.O	51 ± 1	0 ± 1
CC#C/C(=N\O)SC.O	54 ± 1	-3 ± 1

C=CB(C)C(C)ON
C=CBC.C=CON	38 ± 1	30 ± 1
CB1[C@@H](C)NO[C@H]1C	50 ± 2	-11 ± 1
CB1CCNOC1C	76 ± 1	-15 ± 1

C=C1C=NCC1=N
C=C1C=[NH+][CH-]C1=N	65 ± 1	21 ± 2
CC1=CN=CC1=N	82 ± 1	1 ± 1
N=C1C=N[C@H]2C[C@@H]12	92 ± 2	9 ± 1
C=C(C#N)/C=N\C	97 ± 1	9 ± 1
C=C/C=N\CC#N	99 ± 1	8 ± 1

C=C1N2C[C@H](C(C)=O)[C@@]12F
C=C[C@@]1(F)N=C[C@@H]1C(C)=O	63 ± 1	-26 ± 1
C=C(O)[C@H]1CN2C(=C)[C@]12F	70 ± 1	11 ± 1

CC1CC=N1.CPNCO
CPN(CO)[C@H]1C[C@@H](C)N1	49 ± 1	-19 ± 1

C=C=C(C)Cl.CN(C)CCO
C=C(OCCN(C)C)C(C)Cl	59 ± 1	-31 ± 1
C/C(Cl)=C(/C)CN(C)CCO	86 ± 2	-38 ± 1

COCOC=[OH+]
C[OH+]COC=O	5 ± 1	3 ± 1
C=[O+]COCO	43 ± 1	19 ± 1